[1,2] shift of a group: 10 computed examples (gas phase, electronic energies; closed-shell steps only; from a machine-learned potential)

(barrier, reaction energy; kJ/mol)
CC(C)C(C)(C)C(=O)C(N)F → CC(C)C(C)(C)C(=O)[NH2+][CH-]F: 304 ± 3, 290 ± 3
CC(C)(C=S)C1(Br)BN1O → CC(C)(C=S)C1=[N+](O)[BH-]1Br: 55 ± 3, -70 ± 3
CNC(C)C(=S)Cl → CNC(C)[C]SCl: 192 ± 2, 118 ± 2
C=C(C)C(N)/C=C/[O-] → [CH2-]C(C)(N)/C=C/C=O: 168 ± 2, 143 ± 2
CCCC(S)OC → CCC[CH-][SH+]OC: 314 ± 2, 201 ± 2
CC1(O)CCNCC1 → [CH2-][NH+]1CCC(C)(O)C1: 382 ± 9, 294 ± 2
O=C(Cl)C1=NCPCO1 → C=[PH]1CN=C(C(=O)Cl)O1: 241 ± 3, 21 ± 3
C=C([C@H](C)Cl)[C@](C)(S)Cl → C=C([C-](C)[SH+]Cl)C(C)Cl: 170 ± 3, 104 ± 3
C[C@H]1O[C@@H](SF)[C@H]1F → CC1O[S+](F)[CH-]C1F: 150 ± 2, 2 ± 2
CC1(C)C(N)=NCON1C#N → CC1(C)C(N)=NC[O+]1N=C=[N-]: 288 ± 9, 160 ± 3